Computed barriers for different R in [R]C(C)Cl with acetaldehyde enolate (loss of chloride) (electronic energies, gas phase; relative to the pair in contact; products in contact; lowest routes found; machine-learned potential)

R = acetoxy: C=C[O-].CC(=O)OC(C)Cl → C=CO.C=COC(C)=O.[Cl-]

R,barrier / kJ/mol,reaction energy / kJ/mol
propynyl,61 ± 3,-117 ± 3
acetoxy,73 ± 3,-44 ± 3
H,78 ± 2,-78 ± 2
aminomethyl,79 ± 2,-81 ± 2
phenoxy,87 ± 4,-46 ± 4
methylsulfonyl,105 ± 3,-63 ± 3